Calculated relative energies of isomers, kcal/mol (electronic energies, gas phase; best shapes found; ±0.6 kcal/mol)

C=C/C=N/C(C)C  0
CC(C)=NC1CC1  8
CC(C)N1[C]CC1  43
CC(C)N1[C@H]2C[C@H]21  47
CC(C)[NH+]1C2[CH-]C21  107

CC1=CC(N)(O)OC1=O  0
C/C(=C/C(=N)O)C(=O)O  7
CC1=CC(O)NOC1=O  47
C[C@H]1C(=O)ON[C@@H]2O[C@H]12  65
CC1=C[C@H](O)N2O[C@@]12O  66
CC1=C[C@H]2NO[C@]1(O)O2  68

CC(C)(C)COP(=O)(O)OP(=O)(O)O  0
CC(C)(C)CO[P+](O)(O)OP(=O)([O-])O  9
CC(C)(C)COP(=O)([O-])[OH+]P(=O)(O)O  36

C[C@H]1N[C@@H](Br)[C@H](F)O1  0
C[C@H]1N[C@H](F)[C@@H](Br)O1  2
C=CO[C@H](Br)[C@H](N)F  19